Isomers, calculated energies in kcal/mol (gas phase, electronic energies; best shapes found; ±0.7 kcal/mol)

CCC(O)(Cl)C(=O)O < C/C=C(/Cl)C(O)(O)O < CCC1(Cl)OC1(O)O
0.0, 23.3, 30.8

C[C@@]1(N)NC(=O)C[C@H](S)O1 < C[C@@]1(N)N=C(O)C[C@H](S)O1 < CC(=N)/N=C(/O)CC(O)S < C/C(N)=N\C(O)(S)CC=O < C/C(O)=N\C(C)(N)OC=S < C=C(N)/N=C(/O)CC(O)S ≈ CC(N)(O)/N=C(/O)CC=S
0.0, 9.6, 15.5, 19.9, 21.8, 22.8, 22.8

NC(C=C(F)F)c1ccco1 < FC(F)[C@@H]1N[C@@H]1c1ccco1 < FC(F)[CH-]/[NH+]=C/c1ccco1 < FC(F)=CN/C=C1/CC=CO1 < FC(F)[C@H]1[C@@H]2N1[C@@]21C=CCO1
0.0, 5.3, 17.7, 21.4, 38.8

CC[Si](N)(F)C(C)=P < C=CP[Si](N)(F)CC < C=C(P)[Si](N)(F)CC
0.0, 0.5, 2.5